Computed reactions and their energies (electronic energies, gas phase; products apart)

reactant: C=C[C@:1]1(N=[O:2])C(C)=CP[C@@H:3]1[OH:4]
product: C=C[C:1](=N\[OH:2])/C(C)=C\P[CH:3]=[O:4]
bonds: broken C1-C3, O4-H5; formed O2-H5
reaction energy: -42 ± 3 kJ/mol

reactant: C=C[C@@]1([N:1]=[O:2])[C@@H](O)[PH:5][CH:4]=[C:3]1C
product: C=C[C@]12[C@@H](O)[P:5]3[O:2][N:1]1[C@@:3]2(C)[CH2:4]3
bonds: broken P5-H6; formed N1-C3, O2-P5, C4-H6
reaction energy: -136 ± 3 kJ/mol

reactant: CC1=C[PH:3][C@H:4](O)[C@@:2]1(C=[CH2:1])N=O
product: CC(=C/[P:3]=[CH:4]/O)/[C:2](=C\[CH3:1])N=O
bonds: broken C2-C4, P3-H5; formed C1-H5
reaction energy: +17 ± 3 kJ/mol

reactant: C=C[C@]1(N=O)C(C)=C[PH:1][C@@H:2]1[OH:3]
product: C=CC1(N=O)C(C)=C[P:1]=[CH:2]1.[OH2:3]
bonds: broken P1-H4, C2-O3; formed O3-H4
reaction energy: +19 ± 3 kJ/mol

reactant: CC1=CP[C@H]([OH:3])[C@]1(N=O)[CH:2]=[CH2:1]
product: CC1=CP[C@H]2[C@]1(N=O)[CH2:2][CH2:1][O:3]2
bonds: broken O3-H4; formed C1-O3, C2-H4
reaction energy: -60 ± 3 kJ/mol

reactant: C/C=C(/C(F)=[C:1]=O)N(CC)[NH2:2]
product: C/C=C(/C(F)=[CH:1]/[O-])[N+](CC)=[NH:2]
bonds: broken N2-H3; formed C1-H3
reaction energy: +78 ± 9 kJ/mol

reactant: C/[CH:1]=C(/C(F)=C=O)[N:2](N)[CH2:3][CH3:4]
product: C[CH2:1]/C(C(F)=C=O)=[N:2]\N.[CH2:3]=[CH2:4]
bonds: broken N2-C3, C4-H5; formed C1-H5
reaction energy: +47 ± 3 kJ/mol